Computed reactions and barriers (electronic energies, gas phase; relative to separate molecules; products apart, ions in contact; machine-learned potential)

CC[C@@H](F)[C@](C)(CS)[O:1][CH2:2][OH:3]>>CC[C@@H](F)[C@](C)(CS)[OH:1].[CH2:2]=[O:3]
broken O1–C2, O3–H4; formed O1–H4
barrier 2.11 ± 0.03 eV, energy change 0.63 ± 0.03 eV

C[C@@](CS)(OCO)[C@@H:2]([CH2:1]C)[F:3]>>CC(CS)(OCO)/[CH:2]=[CH:1]/C.[FH:3]
broken C1–H4, C2–F3; formed F3–H4
barrier 2.66 ± 0.03 eV, energy change 0.68 ± 0.03 eV

CC[C@@H](F)[C@:1](C)([CH2:2]S)[O:3]CO>>CCC(F)/[C:1](C)=[CH:2]\S.OC[OH:3]
broken C1–O3, C2–H4; formed O3–H4
barrier 2.89 ± 0.03 eV, energy change 0.63 ± 0.03 eV

CC[C@@H](F)[C@@:1](CS)([CH3:2])[O:3]CO>>CCC(F)[C:1](CS)=[CH2:2].OC[OH:3]
broken C1–O3, C2–H4; formed O3–H4
barrier 3.16 ± 0.03 eV, energy change 0.75 ± 0.03 eV

CC[C@@H](F)[C@:1](C)(CS)[O:2][CH2:3]O>>CC[C@@H](F)[C@H:1](C)CS.O[CH:3]=[O:2]
broken C1–O2, C3–H4; formed C1–H4
barrier 3.83 ± 0.09 eV, energy change -0.40 ± 0.03 eV

CC[C@@H](F)[C@@:1](C)(OCO)[CH2:2][SH:3]>>CC[C@@H](F)[C@@H:1](C)OCO.[CH2:2]=[S:3]
broken C1–C2, S3–H4; formed C1–H4
barrier 4.82 ± 0.04 eV, energy change 1.23 ± 0.03 eV

---

C#Cc1c[c:1]([SiH3])[nH:2]n1>>C#CC1=C[CH:1]([SiH3])[N:2]=N1
broken N2–H3; formed C1–H3
barrier 2.37 ± 0.03 eV, energy change 1.09 ± 0.02 eV

---

COC(Cl)[C:3]#[N:4].S=C1C[NH:1]C1=[S:2]>>COC(Cl)[C:3]([S:2]C1=[N:1]CC1=S)=[NH:4]
broken N1–H5; formed S2–C3, H5–N4
barrier 0.84 ± 0.04 eV, energy change -0.11 ± 0.04 eV

COC(Cl)[C:3]#[N:4].S=C1N[CH2:2]C1=[S:1]>>COC(Cl)[C:3]([S:1]C1=[CH:2]NC1=S)=[NH:4]
broken C2–H5; formed S1–C3, H5–N4
barrier 1.55 ± 0.04 eV, energy change 0.04 ± 0.04 eV

CO[CH:2](Cl)C#N.S=C1CNC1=[S:1]>>C/[O+]=[C:2](\Cl)C#N.[S-]C1=C([SH:1])NC1
broken C2–H3; formed S1–H3
barrier 1.82 ± 0.09 eV, energy change 1.49 ± 0.10 eV